Computed reactions, easiest found (gas phase, electronic energies; products apart; closed-shell steps only)

reaction, barrier, reaction energy (kJ/mol)
CC1CNC(OCS)=N1 >> C=S.CC1CNC(=O)N1  54 ± 3  11 ± 3
CC1CNC(OCS)=N1 >> C=S.CC1CNC(O)=N1  217 ± 3  78 ± 3
CC1CNC(OCS)=N1 >> CC1CNC(=O)N1CS  223 ± 3  -92 ± 3
CC1CNC(OCS)=N1 >> C=CCNC(=N)OCS  323 ± 3  75 ± 3
CC1CNC(OCS)=N1 >> CC(C)=NC(=N)OCS  345 ± 3  36 ± 3
CC1CNC(OCS)=N1 >> C.SCOC1=NCC=N1  357 ± 3  82 ± 3
CC1CNC(OCS)=N1 >> CC/C=N\C(=N)OCS  374 ± 3  63 ± 3
CC1CNC(OCS)=N1 >> CC1CN=C(OCS)N1  389 ± 3  10 ± 3
C=C[C@H](OC)P(C)[C@@H](N)O >> C=CC(OC)P(C)C=O.N  177 ± 3  48 ± 3
C=C[C@H](OC)P(C)[C@@H](N)O >> C/C=C\OC.C=PC(N)O  184 ± 3  120 ± 3
C=C[C@H](OC)P(C)[C@@H](N)O >> C/C=C/P(C)C(N)O.C=O  186 ± 3  33 ± 3
C=C[C@H](OC)P(C)[C@@H](N)O >> C=CC(OC)P(C)C=N.O  245 ± 3  64 ± 3
C=C[C@H](OC)P(C)[C@@H](N)O >> CO[C@H]1CCN[C@@H](O)P1C  254 ± 3  -48 ± 3
C=C[C@H](OC)P(C)[C@@H](N)O >> CO[C@H]1[C@@H](C)O[C@H](N)P1C  256 ± 3  -44 ± 3
C=C[C@H](OC)P(C)[C@@H](N)O >> CO[C@H]1[C@H](C)O[C@H](N)P1C  302 ± 3  -53 ± 3
CC(F)(F)C#C[C@H]1C(=S)[C@@H]1S >> CC(F)(F)C#C/C=C(/S)C=S  44 ± 3  -108 ± 3
CC(F)(F)C#C[C@H]1C(=S)[C@@H]1S >> CC(F)(F)C#C/C=C1\SC1S  70 ± 3  -57 ± 3
CC(F)(F)C#C[C@H]1C(=S)[C@@H]1S >> CC(F)(F)C#CCC1SC1=S  249 ± 3  -88 ± 3
CC(F)(F)C#C[C@H]1C(=S)[C@@H]1S >> C=C(F)C#C[C@H]1C(=S)[C@@H]1S.F  277 ± 3  79 ± 3
CC(F)(F)C#C[C@H]1C(=S)[C@@H]1S >> CC(F)(F)C=C=CC(S)=C=S  306 ± 3  -92 ± 3
C/C=C(/NN)OCN >> C=N.CCC(=O)NN  118 ± 2  -35 ± 2
C/C=C(/NN)OCN >> C/C=C(\O)NN.C=N  196 ± 2  66 ± 2
C/C=C(/NN)OCN >> CC/C(=N/N)OCN  249 ± 2  -53 ± 2
CC#C[C@]1(C=S)C[C@H]1F >> CC#CC(=C=S)CCF  172 ± 9  -36 ± 3
CC#C[C@]1(C=S)C[C@H]1F >> CC#CC(=C=S)C(C)F  172 ± 9  -48 ± 3
CC#C[C@]1(C=S)C[C@H]1F >> C=C=C=C(C=S)C(C)F  293 ± 3  -24 ± 3
CC#C[C@]1(C=S)C[C@H]1F >> CC=C=C(C=S)/C=C/F  341 ± 9  -48 ± 3
C[C@H]1C[C@@]1(C)/C=N/CF >> C=CC/C(C)=C\NCF  148 ± 3  -6 ± 3
C[C@H]1C[C@@]1(C)/C=N/CF >> C=CC/C(C)=C/NCF  236 ± 3  -2 ± 3
CCC1(C)O[SiH2]CS1 >> C=C(CC)O[SiH2]CS  241 ± 3  74 ± 2
CCC1(C)O[SiH2]CS1 >> C/C=C(\C)SC[SiH2]O  246 ± 2  39 ± 2
CCC1(C)O[SiH2]CS1 >> C=C(CC)SC[SiH2]O  246 ± 2  45 ± 2
CCC1(C)O[SiH2]CS1 >> C/C=C(/C)O[SiH2]CS  249 ± 2  72 ± 2
CCC1(C)O[SiH2]CS1 >> C[C@]12CC[Si@H](CS1)O2.[H][H]  307 ± 2  73 ± 2
CCC1(C)O[SiH2]CS1 >> C=C1O[SiH2]CS1.CC  480 ± 2  100 ± 2
C=C(C)C(N)C(=O)F >> C=C(C)C=N.F.[C-]#[O+]  219 ± 2  91 ± 2
C=C(C)C(N)C(=O)F >> C=C=C.N/C=C(/O)F  313 ± 2  253 ± 2
C=C(C)C(N)C(=O)F >> C=C1C[C@](O)(F)[C@@H]1N  330 ± 2  89 ± 2
C=C(C)C(N)C(=O)F >> C=CC.N=CC(=O)F  344 ± 9  102 ± 2